Computed reactions, easiest found (gas phase, no zero-point energy; relative to separate molecules; products apart, ions in contact; closed-shell steps only; machine-learned potential)

From CCC(=O)[C@]1(C)O[C@H]1O
  CCC(O)(C=O)C(C)=O   Ea = 207 ± 2 kJ/mol, ΔE -74 ± 2 kJ/mol
  CCC1=C(C)OC(O)O1   Ea = 217 ± 2 kJ/mol, ΔE -50 ± 2 kJ/mol
  C=C(C(=O)CC)C(O)O   Ea = 252 ± 2 kJ/mol, ΔE -48 ± 2 kJ/mol
  CCC(=O)C(C)(O)C=O   Ea = 264 ± 8 kJ/mol, ΔE -73 ± 2 kJ/mol
  CCC(=O)C(C)C(=O)O   Ea = 268 ± 8 kJ/mol, ΔE -159 ± 2 kJ/mol
  CC[C@@]1(O)O[C@]1(C)[C]O   Ea = 282 ± 2 kJ/mol, ΔE +209 ± 2 kJ/mol

From O=COc1cc(O)no1
  O=C=C/C(O)=N\OC=O   Ea = 224 ± 3 kJ/mol, ΔE +58 ± 3 kJ/mol
  O=COc1cc(=O)[nH]o1   Ea = 224 ± 3 kJ/mol, ΔE +17 ± 3 kJ/mol
  O=C=O.Oc1ccon1   Ea = 362 ± 3 kJ/mol, ΔE -90 ± 3 kJ/mol

From O/C(N[S-])=C1\NCC[N+]1=S
  O/C(=[NH+]\[S-])C1=NC(S)CN1   Ea = 310 ± 9 kJ/mol, ΔE -41 ± 3 kJ/mol

From CN1CC[C@H](Cl)[C@]1(C)S
  C[NH+]1CCC(Cl)C1(C)[S-]   Ea = 118 ± 3 kJ/mol, ΔE +57 ± 3 kJ/mol
  C[NH+]1CC=CC1(C)S.[Cl-]   Ea = 241 ± 3 kJ/mol, ΔE +20 ± 3 kJ/mol
  CC(=S)N(C)CCCCl   Ea = 336 ± 3 kJ/mol, ΔE -6 ± 3 kJ/mol
  C[C@@H]1N(C)CC[C@@]1(S)Cl   Ea = 339 ± 3 kJ/mol, ΔE +22 ± 3 kJ/mol

From C/C=C\CC=O.C=C/C=C\F
  C[C@H]1CC=C[C@@H](F)[C@H]1CC=O   Ea = 131 ± 3 kJ/mol, ΔE -190 ± 3 kJ/mol

From CC(=S)C(C)(N)/C=C(/O)Br
  Br.CC(=S)C(C)(N)C=C=O   Ea = 175 ± 3 kJ/mol, ΔE +37 ± 3 kJ/mol
  CC(=S)C(C)([NH3+])/[C-]=C(/O)Br   Ea = 233 ± 3 kJ/mol, ΔE +206 ± 3 kJ/mol
  C=C([S-])C(C)(N)CC(=[OH+])Br   Ea = 241 ± 9 kJ/mol, ΔE +190 ± 9 kJ/mol
  CC(=S)C(C)(N)CC(=O)Br   Ea = 245 ± 3 kJ/mol, ΔE -93 ± 3 kJ/mol
  C/C(N)=C/C(O)Br.C=C=S   Ea = 261 ± 3 kJ/mol, ΔE +74 ± 3 kJ/mol
  C[C@]1(S)C[C@]1(N)/C=C(/O)Br   Ea = 299 ± 3 kJ/mol, ΔE +41 ± 3 kJ/mol

From C#C[C@](C)(N=C)[C@@H](N)COC
  C=C=C(C)N=C.COCC=N   Ea = 195 ± 3 kJ/mol, ΔE +74 ± 3 kJ/mol
  C=N[C@@]1(C)/C(=C/C)OC[C@@H]1N   Ea = 326 ± 3 kJ/mol, ΔE -172 ± 3 kJ/mol
  C#C.C=N/C(C)=C(\N)COC   Ea = 341 ± 3 kJ/mol, ΔE +63 ± 3 kJ/mol
  C=N[C@@]1(C)C=CN[C@H]1COC   Ea = 349 ± 3 kJ/mol, ΔE -127 ± 3 kJ/mol
  C=N[C@@]1([C@@H](N)COC)CC1=C   Ea = 422 ± 3 kJ/mol, ΔE +12 ± 3 kJ/mol

From CON1CC=C(C)C1=O
  C=O.CC1=CCN=C1O   Ea = 199 ± 3 kJ/mol, ΔE -61 ± 3 kJ/mol
  CO[N+]1=CCC(C)=C1[O-]   Ea = 211 ± 3 kJ/mol, ΔE +135 ± 3 kJ/mol
  CC1=CC=NC1=O.CO   Ea = 276 ± 3 kJ/mol, ΔE -32 ± 3 kJ/mol
  COn1ccc(C)c1O   Ea = 425 ± 3 kJ/mol, ΔE +57 ± 3 kJ/mol